Easiest reactions found, calculated (electronic energies, gas phase; reactants and products apart; ±0.02 eV)

# CCN(SC)C(C)=S

| product | barrier (eV) | reaction energy (eV) |
|---|---|---|
| C=S.CC/N=C(/C)S | 2.09 | 1.09 |
| C=C.CS/N=C(/C)S | 2.44 | 1.14 |
| C=C.CS/N=C(\C)S | 2.51 | 1.21 |
| C=C(S)N(CC)SC | 2.51 | 0.80 |
| C=C.CSNC(C)=S | 3.61 | 0.97 |


# C=CC=C=O.[CH2-][S+](C)C

| product | barrier (eV) | reaction energy (eV) |
|---|---|---|
| C=CC(C(C)=O)[S+]([CH2-])C | 1.42 | -1.38 |
| [CH2-][S+](C)CC(=O)/C=C\C | 2.31 | -1.20 |
| [CH2-][S+](C)CCCC=C=O | 4.00 | -0.87 |


# OCC(O)(O)CCCl

| product | barrier (eV) | reaction energy (eV) |
|---|---|---|
| O.O=C(CO)CCCl | 1.93 | 0.41 |
| C=CC(O)(O)CO.Cl | 2.69 | 0.83 |
| O.O/C=C(\O)CCCl | 3.00 | 0.87 |
| O.OC/C(O)=C/CCl | 3.32 | 0.86 |
| CCCl.O=C(O)CO | 3.54 | 0.03 |